Calculated reaction path (gas phase, no zero-point energy; ±0.6 kcal/mol)

N#C[C@@]1(Br)[C@H](N)[C@H]1O → Br.N#C/C(C=N)=C\O (loss of hydrogen bromide)

Reactant (Å):
N -2.351 -1.882 0.938
C -1.318 -1.398 0.736
C -0.053 -0.795 0.442
Br 1.436 -1.966 0.647
C 0.004 0.275 -0.673
N 1.080 0.414 -1.586
C 0.155 0.668 0.754
O -0.875 1.304 1.426
H -0.973 0.461 -1.099
H 1.011 -0.265 -2.333
H 1.974 0.278 -1.134
H 1.160 0.907 1.088
H -1.016 2.163 1.021

Transition state (Å), 25.3 kcal/mol above it:
N -2.311 -1.746 1.022
C -1.318 -1.215 0.761
C -0.094 -0.543 0.377
Br 1.476 -1.974 0.858
C -0.077 -0.092 -0.996
N 1.126 0.160 -1.558
C 0.011 0.801 0.821
O -0.779 1.221 1.835
H -0.973 -0.140 -1.596
H 1.175 0.468 -2.509
H 1.908 -0.361 -1.186
H 0.850 1.405 0.514
H -0.759 2.179 1.882

Product (Å), at -13.0 kcal/mol:
N -3.447 0.237 0.249
C -2.292 0.178 0.185
C -0.871 0.097 0.051
Br 3.496 -0.377 0.277
C -0.338 -0.203 -1.276
N 0.907 -0.351 -1.523
C -0.068 0.297 1.118
O -0.573 0.566 2.321
H -1.086 -0.293 -2.062
H 1.076 -0.548 -2.503
H 2.280 -0.364 -0.586
H 1.009 0.244 1.024
H 0.139 0.677 2.955

Bond lengths, start to saddle to product (Å; atoms in order): C3–Br4 1.90, 2.18, 4.40; C5–C7 1.49, 2.03, 2.46; N6–H11 1.01, 1.01, 1.66; Br4–H11 2.91, 2.64, 1.49


CO[C@]12CC(=N1)CO[C@H](C)C2 → C=C1COC(C)CC(OC)=N1 (ring opening)

Reactant (Å):
C -2.863 -1.011 0.726
O -2.430 -0.399 -0.472
C -1.155 0.142 -0.384
C -0.858 1.328 0.582
C -0.137 1.737 -0.672
N -0.751 0.972 -1.535
C 1.319 2.005 -0.832
O 1.905 0.700 -0.912
C 1.408 -0.299 -0.007
C 2.425 -1.418 -0.078
C -0.005 -0.881 -0.302
H -2.342 -1.952 0.914
H -3.924 -1.211 0.612
H -2.716 -0.348 1.583
H -0.322 1.164 1.514
H -1.754 1.922 0.740
H 1.562 2.504 -1.767
H 1.729 2.560 0.014
H 1.414 0.118 1.007
H 2.481 -1.797 -1.098
H 2.145 -2.236 0.584
H 3.408 -1.051 0.209
H -0.203 -1.606 0.491
H 0.021 -1.419 -1.251

Transition state (Å), 14.5 kcal/mol above it:
C -2.788 -1.369 0.364
O -2.431 -0.357 -0.568
C -1.178 0.143 -0.494
C -0.744 1.694 0.709
C -0.142 1.811 -0.567
N -0.838 1.072 -1.446
C 1.314 1.994 -0.826
O 1.845 0.668 -0.928
C 1.369 -0.237 0.067
C 2.374 -1.370 0.103
C -0.043 -0.827 -0.174
H -2.285 -2.311 0.146
H -3.860 -1.503 0.263
H -2.556 -1.054 1.382
H -0.186 1.829 1.632
H -1.795 1.937 0.767
H 1.509 2.477 -1.780
H 1.808 2.538 -0.017
H 1.367 0.271 1.037
H 2.439 -1.836 -0.879
H 2.080 -2.124 0.832
H 3.357 -0.987 0.368
H -0.271 -1.428 0.707
H 0.009 -1.508 -1.029

Product (Å), at -33.4 kcal/mol:
C -2.621 -1.915 -0.858
O -2.324 -0.543 -1.063
C -1.221 -0.004 -0.482
C -0.309 2.879 1.060
C -0.138 1.993 0.073
N -1.221 1.262 -0.430
C 1.190 1.832 -0.610
O 1.595 0.474 -0.735
C 1.175 -0.347 0.343
C 2.227 -1.414 0.554
C -0.165 -0.977 -0.017
H -1.870 -2.570 -1.296
H -3.569 -2.082 -1.358
H -2.732 -2.145 0.201
H 0.529 3.449 1.431
H -1.284 3.046 1.491
H 1.136 2.217 -1.628
H 1.941 2.402 -0.058
H 1.076 0.251 1.251
H 2.371 -1.983 -0.365
H 1.928 -2.099 1.346
H 3.176 -0.956 0.827
H -0.551 -1.559 0.824
H 0.015 -1.682 -0.832

Changing bonds at start, saddle and product (Å; atoms numbered as listed): C3–C4 1.56, 2.01, 3.39


C1=COCNN1 → C=N.N=CC=O (retro-[4+2] cycloaddition)

Reactant (Å):
C -0.479 -1.216 -0.174
C -0.844 -0.286 -1.062
O -0.516 1.041 -0.947
C 0.093 1.346 0.314
N 1.015 0.339 0.760
N 0.263 -0.857 0.968
H -0.797 -2.241 -0.271
H -1.430 -0.505 -1.939
H -0.682 1.452 1.070
H 0.623 2.281 0.165
H 1.676 0.184 -0.000
H 0.870 -1.578 1.322

Transition state (Å), 33.9 kcal/mol above it:
C -0.524 -1.265 -0.181
C -1.060 -0.266 -1.003
O -1.172 0.930 -0.611
C 0.461 1.455 0.475
N 1.111 0.352 0.746
N -0.176 -0.885 1.063
H -0.203 -2.206 -0.617
H -1.267 -0.504 -2.051
H -0.178 1.863 1.241
H 0.786 2.093 -0.334
H 1.633 -0.007 -0.053
H 0.383 -1.596 1.528

Product (Å), at -0.4 kcal/mol:
C -0.780 -1.244 0.326
C -1.208 -0.485 -0.900
O -1.882 0.513 -0.862
C 1.060 1.499 0.172
N 1.409 0.514 -0.553
N -1.118 -0.834 1.480
H -0.177 -2.134 0.140
H -0.868 -0.916 -1.854
H 0.078 1.482 0.638
H 1.691 2.368 0.353
H 2.342 0.653 -0.933
H -0.750 -1.456 2.197

Bond lengths, start to saddle to product (Å; atoms in order): O3–C4 1.43, 2.03, 3.27; N5–N6 1.43, 1.81, 3.51